Lowest calculated barriers found (electronic energies, gas phase; ±0.6 kcal/mol)

# CC1=N[C@H]2O[C@@](Cl)([SiH2]1)S2
1. C/C(=N/C=S)[SiH2]C(=O)Cl; barrier 23.9 kcal/mol   ΔE -14.6 kcal/mol
2. C/C(=N/C=O)[SiH2]C(=S)Cl; barrier 25.5 kcal/mol   ΔE -12.0 kcal/mol